Calculated relative energies of isomers, kcal/mol (electronic energies, gas phase; best shapes found; from a machine-learned potential)

| isomer | energy |
|---|---|
| CC(=O)N(N)CCF | 0.0 |
| CC1(F)OCCN1N | 4.9 ± 0.6 |
| CCOC(C)(F)N=N | 19.1 ± 0.6 |
| C=C(F)N(N)CCO | 31.1 ± 0.6 |
| C=C(F)OCCNN | 35.0 ± 0.6 |
| CC1(F)OC[CH-]N1[NH3+] | 75.7 ± 0.6 |

| isomer | energy |
|---|---|
| CNC1C=CCP1C | 0.0 |
| CN1[C@@H]2CCP(C)[C@@H]21 | 7.4 ± 0.6 |
| CN/C=C\C1CP1C | 14.0 ± 0.6 |
| C=C[C@@H]1[C@@H](NC)P1C | 19.7 ± 0.6 |
| C=CCC(NC)P=C | 29.4 ± 0.6 |

| isomer | energy |
|---|---|
| C=CN=C=O | 0.0 |
| O=C1CC=N1 | 19.8 ± 0.3 |
| C=C=NC=O | 25.0 ± 0.3 |
| C=COC#N | 27.9 ± 0.3 |

| isomer | energy |
|---|---|
| CCC(=S)C(C)=O | 0.0 |
| CC[C@@H]1S[C@H]1C=O | 3.2 ± 0.5 |
| C/C=C1/SC1CO | 22.1 ± 0.5 |
| CCC(=S)C1CO1 | 26.3 ± 0.5 |
| C/C=C(\S)C1CO1 | 28.8 ± 0.5 |
| CC/C(S)=C1/CO1 | 37.6 ± 0.5 |

| isomer | energy |
|---|---|
| CC1=CC(C)SC=C1N=O | 0.0 |
| CC1=C(N=O)[C@@H]2S[C@]2(C)C1 | 0.3 ± 0.7 |
| C/C=C\C(C)=C(/C=S)N=O | 26.1 ± 0.7 |
| C=C/C=C(/C)C(C=S)N=O | 30.4 ± 0.7 |

| isomer | energy |
|---|---|
| C=CC1=CC=NC(C)O1 | 0.0 |
| C=C[C@@]12C[C@@H]1N=C(C)O2 | 8.8 ± 0.6 |
| C=C[C@@]12CC=N[C@]1(C)O2 | 12.2 ± 0.6 |
| C=C1C(=O)CC1/N=C/C | 15.3 ± 0.6 |
| C=C/N=C\CC(=O)C=C | 16.3 ± 0.6 |
| C=C=C1CC=NC(C)O1 | 25.8 ± 0.6 |
| C=C=C(O)/C=C\N=C/C | 31.6 ± 0.7 |